Calculated relative energies of isomers, kJ/mol (electronic energies, gas phase; best shapes found; machine-learned potential)

N=CCNB(O)O  0
NC/C=N\B(O)O  50 ± 2
NC1CN1B(O)O  86 ± 2
NC1[CH-][NH+]1B(O)O  258 ± 2

---

CC#CC1=C(C)C(Cl)NC1  0
CC=C=C1C=NCC1(C)Cl  2 ± 3
CC#CC1=CNCC1(C)Cl  9 ± 3
CC#C[C@]12CNC[C@@]1(Cl)C2  77 ± 3
C=C(Cl)CNC=C=C=CC  143 ± 3

---

CN=C=S  0
CSC#N  13 ± 1
CC1=NS1  134 ± 1

---

CC(C)(C)C(C=N)CO  0
CC(C)(C)/C(=C\N)CO  10 ± 3
C/N=C(\CO)C(C)(C)C  19 ± 3
CC(C)(C)C1(CO)CN1  45 ± 3